Easiest reactions found, calculated (gas phase, electronic energies; products apart; machine-learned potential)

product, barrier, reaction energy (kcal/mol)

CCC/C(S)=N/O
CCCC1=NS1.O	40 ± 2	+7 ± 1
C=C.C=C(S)NO	67 ± 1	+43 ± 1